Calculated reactions (electronic energies, gas phase)

CC1CC=C(Br)N=C1CN
→ CC1=C(CN)N=C(Br)CC1: Ea = 185 ± 3 kJ/mol
→ CC1CCC(Br)=N/C1=C/N: Ea = 251 ± 3 kJ/mol
→ NC[C@@]12C[C@@H]1CCC(Br)=N2: Ea = 260 ± 3 kJ/mol
→ C[C@@]12C[C@@H]1C(Br)=N[C@@H]2CN: Ea = 264 ± 3 kJ/mol
→ CC1CC=C(CN)N=C1Br: Ea = 271 ± 3 kJ/mol
→ C[C@@H]1CCC(Br)=N[C@]12CN2: Ea = 272 ± 3 kJ/mol
→ CC1=C(CN)N2[C@@H](Br)[C@@H]2C1: Ea = 298 ± 4 kJ/mol


O=C1CCC1(F)CCl
→ C=C(F)CCC(=O)Cl: Ea = 212 ± 2 kJ/mol
→ C=C.O=C=C(F)CCl: Ea = 233 ± 2 kJ/mol
→ F.O=C1CC=C1CCl: Ea = 277 ± 2 kJ/mol
→ F.O=C1CC/C1=C/Cl: Ea = 286 ± 2 kJ/mol
→ O=C1CCCC1(F)Cl: Ea = 300 ± 3 kJ/mol
→ O=C[C@@H]1C[C@@]1(F)CCl: Ea = 321 ± 2 kJ/mol
→ O=C[C@@H]1C[C@]1(F)CCl: Ea = 330 ± 2 kJ/mol
→ OC1=CCC1(F)CCl: Ea = 352 ± 2 kJ/mol


O=C1NOC1CS
→ NOC1CSC1=O: Ea = 161 ± 2 kJ/mol
→ N=C=O.O=CCS: Ea = 169 ± 9 kJ/mol
→ [O-]C1=N[OH+]C1CS: Ea = 183 ± 2 kJ/mol
→ OC1=NOC1CS: Ea = 280 ± 2 kJ/mol
→ NOC(=C=O)CS: Ea = 357 ± 2 kJ/mol
→ OC1=C(CS)ON1: Ea = 368 ± 2 kJ/mol


CC(=O)N1ON=C1O
→ C/C(O)=[N+]1\ON=C1[O-]: Ea = 61 ± 2 kJ/mol
→ CC(=O)/N=C(\O)N=O: Ea = 96 ± 9 kJ/mol
→ CC(=O)/N=C(/O)N=O: Ea = 122 ± 9 kJ/mol